Lowest calculated barriers found (electronic energies, gas phase; reactants and products apart; closed-shell steps only; ±0.8 kcal/mol)

Reactions of N#CC(O)(S)Cc1ccco1
→ N#CC(=S)Cc1ccco1.O: activation energy 42 kcal/mol; energy change 11 kcal/mol
→ C=C1CC=CO1.N#CC(O)=S: activation energy 43 kcal/mol; energy change 30 kcal/mol
→ N#C[C@]1(O)C[C@]2(CC=CO2)S1: activation energy 47 kcal/mol; energy change 12 kcal/mol
→ C=C1CC=CO1.N#CC(=O)S: activation energy 47 kcal/mol; energy change 29 kcal/mol
→ N#CC(=O)Cc1ccco1.S: activation energy 49 kcal/mol; energy change 12 kcal/mol
→ C#N.OC(=S)Cc1ccco1: activation energy 68 kcal/mol; energy change 8 kcal/mol

* * *

Reactions of C=CC(=O)CC.c1ccncc1
→ CCC(=O)[C@H]1C[C@H]2C=C[C@@H]1C=N2: activation energy 25 kcal/mol; energy change -4 kcal/mol
→ CCC(=O)[C@H]1C[C@@H]2C=C[C@H]1N=C2: activation energy 27 kcal/mol; energy change -5 kcal/mol
→ CCC1=CC[C@H]2N=CC=C[C@H]2O1: activation energy 40 kcal/mol; energy change 6 kcal/mol
→ CCC(=O)C1CN2C=CC1C=C2: activation energy 41 kcal/mol; energy change 16 kcal/mol
→ CC/C(O)=C/Cc1cccnc1: activation energy 42 kcal/mol; energy change -14 kcal/mol
→ C/C=C(/CC)Oc1ccccn1: activation energy 57 kcal/mol; energy change -12 kcal/mol

* * *

Reactions of Cc1ccc(CC(O)(C#N)CCl)cc1
→ Cc1ccc(C)cc1.N#CC(=O)CCl: activation energy 95 kcal/mol; energy change 22 kcal/mol
→ CCl.Cc1ccc(CC(=O)C#N)cc1: activation energy 110 kcal/mol; energy change 17 kcal/mol